Computed reactions, easiest found (gas phase, electronic energies; products apart; closed-shell steps only)

From C=CC(N)(C=C)C(C)OCO

| product | barrier (kJ/mol) | reaction energy (kJ/mol) | kind |
|---|---|---|---|
| C=CC(N)(C=C)C(C)O.C=O | 208 ± 3 | 71 ± 3 | loss of formaldehyde |
| C=C[C@@]1([C@H](C)OCO)N[C@H]1C | 350 ± 9 | 25 ± 3 |  |
| C=CC(=N)C=C.CCOCO | 413 ± 3 | 65 ± 3 |  |
| C=C.C=CC(=N)C(C)OCO | 424 ± 3 | 69 ± 3 | loss of ethylene |

From CC[C@@H](C)[C@@H](N)[C@H](C)Br

| product | barrier (kJ/mol) | reaction energy (kJ/mol) | kind |
|---|---|---|---|
| CC[C@@H](C)[C@@H]([NH3+])[C-](C)Br | 285 ± 3 | 281 ± 3 | [1,3] hydrogen shift |
| CCBr.CCC(C)C=N | 431 ± 3 | 77 ± 3 |  |
| CC(Br)C=N.CCCC | 456 ± 3 | 77 ± 3 |  |